Isomers by computed energy, kcal/mol (gas phase, electronic energies; best shapes found; ±0.4 kcal/mol)

C=C1C=CC[C@@H](C)[C@H]1CC  0.0
C=CC/C=C\C(C)=C\CC  25.9
C=CCC(=C)C(C=C)CC  29.5